Isomers by computed energy, eV (electronic energies, gas phase; best shapes found)

CC1(C)CCC2CCC=C21 < C=C=C1C(C)CCC1(C)C < C=C=C(C(=C)C)C(C)CC
0.00, 0.97 ± 0.02, 1.64 ± 0.02

---

CCCOC(=S)CCl < CCCO/C(S)=C/Cl < CCCO/C(S)=C\Cl
0.00, 0.65 ± 0.02, 0.69 ± 0.02

---

C[C@H](Cl)[C@H](C=O)CP < C[C@H](Cl)[C@H](P)CC=O < C/C(Cl)=C/CCOP < C/C=C/C(CCl)OP < C[C@H](Cl)[C@H]1C[C@@H]1OP < C[C@@H](/C=[O+]/[PH-])[C@H](C)Cl
0.00, 0.06 ± 0.02, 0.12 ± 0.02, 0.21 ± 0.02, 0.48 ± 0.02, 1.50 ± 0.09

---

COC1C(C)[S+]1C < COC1CC[S+]1C < C[S+](C)C1CCO1 < COCC/C=[S+]/C < C=C[S+](C)COC < C[OH+]C/C=C/SC
0.00, 0.14 ± 0.02, 0.30 ± 0.02, 0.49 ± 0.02, 0.59 ± 0.02, 0.87 ± 0.02

---

CC1SC1S(C)=O < C=CC(S)S(C)=O < C=C[C-](S)[S+](C)O < C[S+]1OCC[C-]1S < C=CC(S)[S+]([CH2-])O
0.00, 0.23 ± 0.02, 1.21 ± 0.02, 1.37 ± 0.02, 1.52 ± 0.02

---

C=CC(B(O)O)S(C)=O < C/C=C(\B(O)O)S(C)=O < C=CC(=[B-](O)O)[S+](C)O < C=CC(B(O)O)[S+]([CH2-])O < C=CC1[B-]2(O)[O+]=S12(C)O
0.00, 0.03 ± 0.03, 0.92 ± 0.03, 1.30 ± 0.03, 2.54 ± 0.03

---

O=COC1=C(Cl)CNC1 < C=NC/C(Cl)=C/OC=O < C=NCC(Cl)(C=O)C=O
0.00, 0.51 ± 0.03, 0.60 ± 0.03

---

C=CC(=N)/C(=C\O)[SiH2]O < C=CC(N)(C=C=O)O[SiH3] < C[C@H]1C(=C=O)[C@@]1(N)O[SiH3] < C=CC(N)(C#CO)O[SiH3]
0.00, 1.29 ± 0.03, 1.86 ± 0.03, 2.72 ± 0.03

---

C=C(Br)c1ccco1 < O=C1[C@H]2C=CC[C@@]12Br < BrC1=C2C=CC(C1)O2 < Br[C@]12C[C@@H]3O[C][C@H]1[C@@H]32 < BrC1=CC2CC=C1O2
0.00, 1.12 ± 0.03, 3.11 ± 0.02, 3.19 ± 0.03, 3.28 ± 0.03

---

CC1(S)CCC=CC1=S < C[C@]12CCC=C[C@@]1(S)S2 < CC1(S)CCC=C=C1S
0.00, 0.21 ± 0.03, 2.06 ± 0.03